Addition, calculated reaction energy and barrier (gas phase, no zero-point energy; relative to separate molecules; closed-shell steps only)

reaction energy, barrier in kcal/mol
- CC(C)(Br)C#N.ONCC=C=S → CC(C)(Br)/C=N/SC#CCNO: 9.5 ± 0.8, 39.1 ± 0.8
- C=C(OC)PBr.NPF → COC(CNPF)PBr: -11.9 ± 0.6, 57.4 ± 0.6
- CP(C)CN.NC(=O)/N=C/F → CP(CN)CC(F)/N=C(/N)O: -8.2 ± 0.8, 48.2 ± 0.8
- O=C(O)C#CO.S=CO/C=N/Br → O=C=C(C(=O)O)C(S)O/C=N/Br: -58.4 ± 0.8, 6.0 ± 0.9
- C=CC(=N)Cl.C[C@H]1NO[C@@H]1S → C[C@H]1NO[C@@H]1S[C@@H](C)C(=N)Cl: -22.0 ± 0.8, 45.7 ± 2.2
- C=CC(=O)S.CC#CC(N)O → C=C[C@](O)(S)O[C@H](N)C#CC: 0.4 ± 0.8, 41.0 ± 0.8
- CC1CC=NS1.FC1=NCC=C1 → C[C@H]1C=CN([C@H]2CCN=C2F)S1: -3.2 ± 0.8, 39.8 ± 0.9
- C=NCC(=N)F.NCC(F)C=O → N=C(F)/C=N/C[C@H](O)[C@@H](F)CN: -19.5 ± 0.8, 31.8 ± 0.8
- CN/C(N)=C\Cl.NNC(=O)O → CN[C@H](N)[C@H](Cl)OC(=O)NN: -7.2 ± 0.8, 52.6 ± 0.8
- CC(O)C=C=N.O=NC1(O)CC1 → C[C@H](O)CC(=N)[C@H]1C[C@@]1(O)N=O: -35.6 ± 0.8, 74.2 ± 0.8